[4+2] cycloaddition: 12 computed examples (gas phase, no zero-point energy; relative to separate molecules)

(barrier; eV)
C#C[C@@H]1C[C@H]1F.C=C(S)C#CCl>>F[C@@H]1C[C@H]1C1=CCC(S)=C=C1Cl  1.22 ± 0.04
C#C/N=C/C.C=C1C=CC1S>>C[C@@H]1N=C=CC[C@]12C=C[C@@H]2S  1.07 ± 0.03
C=CC(=C)NC.CC(Cl)=C1CC1>>CNC1=CCC(C)(Cl)C2(CC2)C1  1.07 ± 0.04
C#CN=N.NCC1(F)C=C1>>NC[C@]1(F)[C@@H]2C=C=NN[C@@H]21  0.58 ± 0.03
C#C/N=C/C.C=C1C=CC1S>>C=C1[C@@H](S)[C@H]2[C@H](C)N=C=C[C@@H]12  0.97 ± 0.03
C=C1C=CC1F.C=CCC1=CNO1>>F[C@@H]1C2=C[C@@H]1C[C@H](CC1=CNO1)C2  1.36 ± 0.04
CC(F)CC=N.O=NC=C1CC1>>C[C@@H](F)C[C@H]1NC2(C=NO1)CC2  0.38 ± 0.09
C#C/N=C/C.C=C1C=CC1S>>C=C1[C@@H](S)[C@H]2[C@@H]1C=C=N[C@@H]2C  0.92 ± 0.03
C#C[C@@H]1C[C@H]1F.C=C(S)C#CCl>>F[C@@H]1C[C@H]1C1=CC(Cl)=C=C(S)C1  1.09 ± 0.04
C/C=C(\F)N=O.C=CCCC=S>>C[C@@H]1C[C@@H](CCC=S)ON=C1F  0.64 ± 0.04
C/C=C(\F)N=O.C=CCCC=S>>C=CCC[C@@H]1ON=C(F)[C@H](C)S1  0.29 ± 0.04
C=C(F)C12[CH-][S+]1O2.O=CCP1SS1>>F[C-]1CC(CP2SS2)OC2[S+]3OC123  1.15 ± 0.04